Calculated start, saddle point and product (gas phase, electronic energies; ±3 kJ/mol)

C/C=C1\[C@@H](N)[C@H](N)CN1C → C/C=C1\C=C(N)CN1C.N (loss of ammonia)

25
reactant, positions in Å
C -2.467 -0.910 1.360
C -1.460 -1.300 0.320
C -0.333 -0.618 0.073
C 0.088 0.679 0.733
N 0.379 0.534 2.156
C 1.357 1.080 -0.024
N 1.510 2.524 -0.089
C 1.236 0.305 -1.333
N 0.630 -0.938 -0.892
C 0.288 -1.899 -1.908
H -2.383 -1.514 2.266
H -3.481 -1.045 0.980
H -2.368 0.136 1.646
H -1.663 -2.202 -0.243
H -0.683 1.436 0.532
H -0.457 0.293 2.671
H 0.697 1.428 2.511
H 2.201 0.676 0.536
H 2.415 2.777 -0.462
H 0.812 2.928 -0.702
H 2.196 0.121 -1.816
H 0.589 0.850 -2.041
H -0.595 -1.590 -2.487
H 0.079 -2.865 -1.454
H 1.132 -2.015 -2.585

25
transition state, 285 kJ/mol above the reactant
C -2.449 -0.797 1.457
C -1.518 -1.202 0.353
C -0.396 -0.538 0.018
C 0.075 0.763 0.609
N 0.673 0.551 2.012
C 1.323 1.135 -0.160
N 1.464 2.565 -0.369
C 1.266 0.264 -1.400
N 0.519 -0.906 -0.957
C 0.142 -1.893 -1.932
H -2.432 -1.508 2.287
H -3.480 -0.754 1.105
H -2.204 0.185 1.859
H -1.770 -2.107 -0.187
H -0.711 1.513 0.698
H 0.392 -0.312 2.474
H 0.530 1.351 2.621
H 1.677 0.597 1.472
H 2.435 2.836 -0.391
H 1.051 2.877 -1.246
H 2.247 -0.038 -1.769
H 0.736 0.768 -2.236
H -0.749 -1.593 -2.501
H -0.069 -2.846 -1.448
H 0.968 -2.038 -2.624

25
product, 10 kJ/mol relative to the reactant
C -2.406 -0.617 1.368
C -1.409 -1.110 0.363
C -0.419 -0.359 -0.158
C -0.127 1.052 0.079
N 0.705 0.151 3.066
C 0.810 1.458 -0.794
N 1.457 2.678 -0.894
C 1.188 0.328 -1.702
N 0.548 -0.815 -1.074
C 0.252 -1.945 -1.916
H -2.437 -1.265 2.245
H -3.416 -0.599 0.952
H -2.171 0.386 1.718
H -1.507 -2.136 0.036
H -0.591 1.652 0.845
H 0.276 -0.579 2.508
H 1.207 -0.305 3.815
H 1.398 0.577 2.465
H 1.748 2.925 -1.825
H 0.983 3.441 -0.440
H 2.270 0.194 -1.775
H 0.801 0.511 -2.717
H -0.644 -1.787 -2.531
H 0.099 -2.836 -1.311
H 1.101 -2.130 -2.571

Bond lengths, start to saddle to product (Å; atoms in order): C4–N5 1.46, 1.54, 3.23; C6–H18 1.09, 1.75, 3.43; N5–H18 2.44, 1.14, 1.01